Computed reactant, transition state and product (gas phase, no zero-point energy; from a machine-learned potential, ±0.6 kcal/mol)

OCN1C=COC(F)=N1 → C=O.FC1=NNC=CO1 (loss of formaldehyde)

Reactant (Å):
O -2.07 -1.58 -0.40
C -1.27 -0.64 -1.05
N -0.03 -0.46 -0.31
C -0.19 0.10 0.97
C 0.79 0.81 1.52
O 1.98 1.02 0.81
C 1.79 0.87 -0.51
F 2.73 1.49 -1.17
N 0.89 0.25 -1.13
H -1.60 -2.42 -0.40
H -1.86 0.28 -1.09
H -0.99 -0.94 -2.06
H -1.12 -0.10 1.48
H 0.78 1.27 2.49

Transition state (Å), 48.1 kcal/mol above it:
O -2.05 -1.59 -0.78
C -1.61 -0.37 -1.09
N -0.22 -0.50 -0.32
C -0.25 0.05 1.00
C 0.77 0.73 1.48
O 1.92 0.94 0.74
C 1.85 0.44 -0.50
F 2.95 0.73 -1.14
N 0.94 -0.21 -1.08
H -0.70 -1.59 -0.37
H -2.14 0.50 -0.67
H -1.31 -0.17 -2.13
H -1.16 -0.14 1.55
H 0.83 1.16 2.46

Product (Å), at 14.5 kcal/mol:
O -2.62 -1.11 -0.74
C -2.88 -0.18 -1.46
N 0.17 -0.20 -0.36
C 0.12 0.10 1.01
C 1.18 0.64 1.59
O 2.34 0.89 0.82
C 2.39 0.05 -0.23
F 3.64 -0.11 -0.61
N 1.46 -0.53 -0.84
H -0.46 -0.95 -0.61
H -3.91 -0.00 -1.81
H -2.11 0.53 -1.78
H -0.79 -0.11 1.54
H 1.29 0.93 2.62

Changing bonds at start, saddle and product (Å; atoms numbered as listed): O1-H10 0.96, 1.42, 2.17; C2-N3 1.46, 1.59, 3.24; N3-H10 2.51, 1.19, 1.01